Lowest calculated barriers found (gas phase, electronic energies; reactants and products apart; closed-shell steps only)

{
  "reactant": "COCC(C)(OC)ON",
  "reactions_kcal_mol": [
    {
      "product": "C=O.COCC(C)ON",
      "barrier": 93,
      "reaction_energy": 17,
      "error": 2,
      "type": "loss of formaldehyde"
    }
  ]
}

{
  "reactant": "CC1(F)CCBS[SiH2]1",
  "reactions_kcal_mol": [
    {
      "product": "CC1([SiH2]SBF)CC1",
      "barrier": 24,
      "reaction_energy": -17,
      "error": 1
    },
    {
      "product": "CC1([SiH2]F)CCBS1",
      "barrier": 29,
      "reaction_energy": -30,
      "error": 1
    },
    {
      "product": "BS[SiH2]C(C)(F)C=C",
      "barrier": 39,
      "reaction_energy": 30,
      "error": 1
    },
    {
      "product": "CC1=[SiH]SBCC1.F",
      "barrier": 70,
      "reaction_energy": 33,
      "error": 1,
      "type": "loss of hydrogen fluoride"
    }
  ]
}

{
  "reactant": "C/C=N/[C@@H]1C[C@@](C)(N)O1",
  "reactions_kcal_mol": [
    {
      "product": "C/C=N/C=O.C=C(C)N",
      "barrier": 34,
      "reaction_energy": 9,
      "error": 1,
      "type": "retro-[2+2] cycloaddition"
    },
    {
      "product": "C=C/N=C/C.CC(N)=O",
      "barrier": 52,
      "reaction_energy": -3,
      "error": 1,
      "type": "retro-[2+2] cycloaddition"
    }
  ]
}

{
  "reactant": "N=C1CCSC1.N[P-]C1(F)C=[O+]1",
  "reactions_kcal_mol": [
    {
      "product": "CSCCC(=N)N[P-]C1(F)C=[O+]1",
      "barrier": 79,
      "reaction_energy": -12,
      "error": 2
    }
  ]
}

{
  "reactant": "C/C=N/OC(F)C(C)=O",
  "reactions_kcal_mol": [
    {
      "product": "CC#N.CC(=O)C(O)F",
      "barrier": 53,
      "reaction_energy": -33,
      "error": 1
    },
    {
      "product": "C/C(=C\\F)OC(C)N=O",
      "barrier": 58,
      "reaction_energy": 34,
      "error": 1,
      "type": "[3,3] sigmatropic shift"
    },
    {
      "product": "C=C(O)C(F)O/N=C/C",
      "barrier": 72,
      "reaction_energy": 10,
      "error": 1,
      "type": "[1,3] hydrogen shift"
    }
  ]
}

{
  "reactant": "[CH+]1CCCC(C2CC2)C1",
  "reactions_kcal_mol": [
    {
      "product": "C1CC[C+](C2CC2)CC1",
      "barrier": 2,
      "reaction_energy": -27,
      "error": 1,
      "type": "hydrogen shift"
    },
    {
      "product": "[CH+]1CC[C@@H]2CCC[C@H]1C2",
      "barrier": 7,
      "reaction_energy": -28,
      "error": 1,
      "type": "[1,4] shift of a group"
    }
  ]
}

{
  "reactant": "FC(F)(F)c1ccc(C2C[CH+]CCC2)cc1",
  "reactions_kcal_mol": [
    {
      "product": "FC(F)(F)C12C=C[C+](C=C1)[C@@H]1CCC[C@H]2C1",
      "barrier": 44,
      "reaction_energy": 32,
      "error": 1,
      "type": "ring closure (ring of 7)"
    }
  ]
}

{
  "reactant": "CCCC(SC)C(=O)Cl",
  "reactions_kcal_mol": [
    {
      "product": "CCCC(=C=O)SC.Cl",
      "barrier": 44,
      "reaction_energy": 26,
      "error": 1,
      "type": "loss of hydrogen chloride"
    },
    {
      "product": "CCCC(Cl)SC.[C-]#[O+]",
      "barrier": 53,
      "reaction_energy": 10,
      "error": 1,
      "type": "loss of carbon monoxide"
    },
    {
      "product": "C=S.CCC/C=C(\\O)Cl",
      "barrier": 56,
      "reaction_energy": 45,
      "error": 1
    },
    {
      "product": "CSC1CCCC1=O.Cl",
      "barrier": 60,
      "reaction_energy": 5,
      "error": 1,
      "type": "loss of hydrogen chloride"
    },
    {
      "product": "CCC/C(SC)=C(\\O)Cl",
      "barrier": 76,
      "reaction_energy": 18,
      "error": 1,
      "type": "[1,3] hydrogen shift"
    },
    {
      "product": "CCCC(Cl)(C=O)SC",
      "barrier": 88,
      "reaction_energy": 11,
      "error": 1
    },
    {
      "product": "CCC[C@@H]1SC[C@@]1(O)Cl",
      "barrier": 92,
      "reaction_energy": 12,
      "error": 1
    }
  ]
}